Calculated barriers (gas phase, no zero-point energy; relative to separate molecules; ±1.1 kcal/mol)

reaction, barrier (kcal/mol)
O=C/C=C/c1ccc(F)cc1.c1ccoc1 -> O=C/C=C/[C@]12C=C[C@](F)(C=C1)[C@@H]1OC=C[C@@H]12 | 40.0
O=C/C=C/c1ccc(F)cc1.c1ccoc1 -> O=CC(/C=C1/C=CC(F)=CC1)c1ccco1 | 53.2
O=C/C=C/c1ccc(F)cc1.c1ccoc1 -> O=CC/C=C1/C=CC(F)=CC1c1ccco1 | 54.2
O=C/C=C/c1ccc(F)cc1.c1ccoc1 -> O=C[C@@H](Cc1ccc(F)cc1)[C@H]1C=C=CO1 | 98.3